Loss of formic acid: 4 computed examples (gas phase, no zero-point energy; products apart; closed-shell steps only)

(barrier, reaction energy; kcal/mol)
CC/C(C)=N\C(O)O>>CCC(C)=N.O=CO  36.5 ± 0.6  -0.6 ± 0.6
C#COC(O)O>>C#CO.O=CO  29.7 ± 0.2  +0.2 ± 0.2
C[C@@]1(C(=O)O)C=CC[C@@H](S)C1>>CC1=CC=CC(S)C1.O=CO  67.2 ± 0.8  +25.6 ± 0.8
C#COC(O)O>>C=C=O.O=CO  14.8 ± 0.3  -33.4 ± 0.2